Computed reactions and their energies (gas phase, no zero-point energy; reactants and products apart; closed-shell steps only; from a machine-learned potential, ±0.6 kcal/mol)

N#CC(F)(Cl)/N=[C:1]1/[CH2:2][O:3]1 → N#CC(F)(Cl)[N+]#[C-:1].[CH2:2]=[O:3] (retro-[2+1] cycloaddition): broken C1–C2, C1–O3; ΔE +19 kcal/mol

Cl[C:3](/N=C1/CO1)([C:2]#[N:1])[F:4] → Cl[C:3]1(/N=C2/CO2)[N:1]=[C:2]1[F:4] (rearrangement): broken C3–F4; formed N1–C3, C2–F4; ΔE +35 kcal/mol

N#CC(F)(Cl)/[N:1]=C1/[CH2:2][O:3]1 → N#CC(F)(Cl)[N:1]1C([OH:3])=[CH:2]1 (rearrangement): broken C2–O3, C2–H4; formed N1–C2, O3–H4; ΔE +35 kcal/mol

---

C[C:1]1(C)[N:2]2[NH:3][C:4]12Br → C[C:1](C)=[N:2][C:4](Br)=[NH:3] (rearrangement): broken C1–C4, N2–N3; ΔE -59 kcal/mol

C[C:1]1(C)[N:2]2[NH:3][C:4]12Br → C[C:1](C)=[C:4](Br)[N:2]=[NH:3] (rearrangement): broken C1–N2, N3–C4; ΔE -29 kcal/mol

C[C:1]1(C)[N:2]2N[C:3]12Br → C[C:1](C)=[N:2]N[C:3]Br (rearrangement): broken C1–C3, N2–C3; ΔE -6 kcal/mol

CC1(C)[N:1]2[NH:2][C:3]12[Br:4] → CC1(C)[N:1]=[C:3]1[NH:2][Br:4] (rearrangement): broken N1–N2, C3–Br4; formed N2–Br4; ΔE -13 kcal/mol

CC1(C)[N:1]2[NH:2][C:3]12Br → CC1(C)[NH:1][N:2]=[C:3]1Br (rearrangement): broken N1–C3, N2–H4; formed N1–H4; ΔE -26 kcal/mol

---

C#C[C:1]1(C=C)N(C(=C)C)[S:2]1 → C#C/[C:1](C=C)=[N+](\C(=C)C)[S-:2] (ring opening): broken C1–S2; ΔE -8 kcal/mol

C=C[C:2]1(C#[CH:1])S[N:3]1C(C)=[CH2:4] → C=C[C:2]1=C=[CH:1][CH2:4]C(C)=[N:3]S1 ([3,3] sigmatropic shift): broken C2–N3; formed C1–C4; ΔE -24 kcal/mol

C#CC1(C=C)[S:1][N:2]1C(C)=[CH2:3] → C#CC1(C=C)[S:1][CH2:3]C(C)=[N:2]1 ([1,3] shift of a group): broken S1–N2; formed S1–C3; ΔE -35 kcal/mol

---

CCC(Br)N[PH2:3].C[C:1]1=[CH:2]C2CN21 → CC[C@H](Br)N[PH:3][C@:1]1(C)N2C[C@H]2[CH2:2]1 (addition): broken P3–H4; formed C1–P3, C2–H4; ΔE -37 kcal/mol

CCC(Br)[NH:3]P.C[C:1]1=[CH:2]C2CN21 → CC[C@@H](Br)[N:3](P)[C@@:1]1(C)N2C[C@@H]2[CH2:2]1 (addition): broken N3–H4; formed C1–N3, C2–H4; ΔE -28 kcal/mol

---

CCN(C)[C:1](N)([OH:2])[F:3] → CCN(C)[C:1](N)=[O:2].[FH:3] (loss of hydrogen fluoride): broken C1–F3, O2–H4; formed F3–H4; ΔE -10 kcal/mol

CC[N:1](C)[C:2](N)(F)[OH:3] → CC[NH:1]C.N[C:2](F)=[O:3] (fragmentation): broken N1–C2, O3–H4; formed N1–H4; ΔE -1 kcal/mol

CCN(C)[C:1](F)([NH2:2])[OH:3] → CCN(C)[C:1](F)=[O:3].[NH3:2] (loss of ammonia): broken C1–N2, O3–H4; formed N2–H4; ΔE -6 kcal/mol

---

CO[CH2:1][CH:2](C(C)=O)[F:3] → CO/[CH:1]=[CH:2]/C(C)=O.[FH:3] (loss of hydrogen fluoride): broken C1–H4, C2–F3; formed F3–H4; ΔE +3 kcal/mol

COC[CH:1](F)C(C)=[O:2] → COC/[C:1](F)=C(/C)[OH:2] ([1,3] hydrogen shift): broken C1–H3; formed O2–H3; ΔE +9 kcal/mol

C[C:2](C(F)CO[CH3:1])=[O:3] → C[C@@:2]1([OH:3])[C@H](F)CO[CH2:1]1 (rearrangement): broken C1–H4; formed C1–C2, O3–H4; ΔE -9 kcal/mol

O=[C:2](C(F)CO[CH3:1])[CH3:3] → O=[C:2]1C(F)CO[CH2:1]1.[CH4:3] (loss of methane): broken C1–H4, C2–C3; formed C1–C2, C3–H4; ΔE +8 kcal/mol

---

CCC(=[C:1]=O)[CH:2](C=N)[O:3][CH3:4] → CC/C([CH:1]=O)=[CH:2]\C=N.[O:3]=[CH2:4] (loss of formaldehyde): broken C2–O3, C4–H5; formed C1–H5; ΔE +3 kcal/mol

COC(C=N)[C:3](=C=[O:4])[CH2:2][CH3:1] → COC(C=N)[C:3]#C[OH:4].[CH2:1]=[CH2:2] (loss of ethylene): broken C1–H5, C2–C3; formed O4–H5; ΔE +57 kcal/mol

---

O=COOC([O:3][CH2:2][CH3:1])=[O:4] → O=COOC(=[O:3])[OH:4].[CH2:1]=[CH2:2] (loss of ethylene): broken C1–H5, C2–O3; formed O4–H5; ΔE +19 kcal/mol

CCOC(=[O:1])[O:2][O:3][CH:4]=O → CCOC([O:1][C:4](=O)[OH:3])=[O:2] (rearrangement): broken O2–O3, C4–H5; formed O1–C4, O3–H5; ΔE -70 kcal/mol

CCOC(=[O:1])[O:2][O:3][CH:4]=[O:5] → CCOC([OH:1])=[O:2].[O:3]1[C:4][O:5]1 (fragmentation): broken O2–O3, C4–H6; formed O1–H6, O3–O5; ΔE +55 kcal/mol